Computed reactions, easiest found (gas phase, electronic energies; relative to separate molecules; machine-learned potential)

Start: C1=NOC1.C=C=CC#CO

| product | barrier (eV) | reaction energy (eV) |
|---|---|---|
| C=C1C=C=C(O)C2CON12 | 0.87 ± 0.03 | -1.50 ± 0.03 |
| C=C=C/C=C(\O)N1C=CO1 | 1.44 ± 0.03 | -1.73 ± 0.03 |
| C=C(C=C=CO)C1C=NO1 | 1.96 ± 0.09 | -2.14 ± 0.03 |


Start: C=NP.CC(=C=S)CF

| product | barrier (eV) | reaction energy (eV) |
|---|---|---|
| C/C(CF)=C(\S)CN=P | 0.70 ± 0.03 | -1.09 ± 0.03 |
| CC(C=S)(CF)CN=P | 1.17 ± 0.03 | -1.08 ± 0.03 |